[1,3] hydrogen shift, calculated (gas phase, electronic energies; closed-shell steps only; ±0.03 eV)

(reaction energy; eV)
- NCCSC(=C/O)/N=N/CCl → NCCS/C(=C/O)N/N=C/Cl: -0.04
- S=c1cnc(=S)[nH][nH]1 → S=c1cnc(S)n[nH]1: -0.57
- CCCC/C(C)=N/C → CCC/C=C(\C)NC: 0.13
- C[C@@H]1C(F)=C(O)N(C)[C@@H]1N → CC1C(F)=C([O-])[NH+](C)C1N: 0.59
- BBC(COCC)ON → B/[BH-]=C(/COCC)O[NH3+]: 1.20
- C/N=C1\COC1S → CNC1=C(S)OC1: 0.37